Loss of dimethylamine, calculated barrier and reaction energy (electronic energies, gas phase; products apart; closed-shell steps only; from a machine-learned potential, ±0.6 kcal/mol)

barrier, reaction energy in kcal/mol
CNCC(C)(O)CO>>CC(=O)CO.CNC  89.4  +12.9
C=CC(C)(N)N(C)C>>C=CC(C)=N.CNC  51.0  +10.6
C/C=C(\C)CN(C)C>>C=CC(=C)C.CNC  77.0  +18.4
C=CC(C)(N)N(C)C>>C=CC(=C)N.CNC  64.0  +13.7